Calculated reactions (gas phase, electronic energies; relative to separate molecules; from a machine-learned potential)

product, barrier (kcal/mol)

C=C/C=C\OC.SCc1ccco1
CO/C=C\[C@@H]1C[C@@H]2C=C[C@@]1(CS)O2	26.1 ± 1.0  ([4+2] cycloaddition)
COC/C=C/CC1C=C/C(=C\S)O1	39.6 ± 0.9  (addition)
C=CCC(OC)SCc1ccco1	40.4 ± 0.9  (addition)
CO/C=C\CCC1C=CO/C1=C\S	44.3 ± 0.9  (addition)
C/C=C/C(OC)c1ccc(CS)o1	74.3 ± 0.9  (addition)

C=C/C=C/OC.CC(=O)NCS
CO[C@@H]1C=CC[C@@](C)(NCS)O1	36.0 ± 0.8  ([4+2] cycloaddition)
CO[C@@H]1C=CCO[C@]1(C)NCS	46.3 ± 0.8  ([4+2] cycloaddition)
C/C=C\C(CC(=O)NCS)OC	50.3 ± 0.8  (addition)
C=CCC(OC)N(CS)C(C)=O	60.8 ± 0.8  (addition)

C=C/C=C/OC.O=C(O)CS
CO/C=C/C(C)OC(=O)CS	30.0 ± 0.8  (addition)
CO/C=C/[C@@H](C)[C@@H](S)C(=O)O	43.0 ± 2.1  (addition)
CO/C=C/CCO/C(O)=C\S	52.1 ± 0.8  (addition)

C=C/C=C\OC.SCC1CO1
COC/C=C\CSCC1CO1	38.7 ± 0.8  (addition)

C=C/C=C/OC.CC(=O)CS
CO[C@@H]1C=CC[C@@](C)(CS)O1	21.0 ± 0.8  ([4+2] cycloaddition)

C=C/C=C/OC.CC(=O)OCS
C=CCC(OC)SCOC(C)=O	42.5 ± 0.8  (addition)
CO/C=C/C(C)SCOC(C)=O	45.0 ± 2.2  (addition)
C=C(OCS)OC(C)/C=C/OC	49.1 ± 0.8  (addition)
C=C(OCS)OCC/C=C/OC	61.5 ± 0.8  (addition)